Easiest reactions found, calculated (electronic energies, gas phase; reactants and products apart; closed-shell steps only)

Start: CSCC1=C2CC2=C=C1

| product | barrier (kJ/mol) | reaction energy (kJ/mol) |
|---|---|---|
| C=C1C#CC=C1CSC | 48 ± 3 | -106 ± 3 |
| CSCC1=C[C@H]2C3=C[C@@]132 | 269 ± 3 | -34 ± 3 |

---

Start: CC1C=CPS1.SC1=CCO1

| product | barrier (kJ/mol) | reaction energy (kJ/mol) |
|---|---|---|
| C[C@H]1SPC[C@H]1[C@H]1COC1=S | 102 ± 3 | -196 ± 3 |

---

Start: CCB1C[C@H](F)S[C@H]1C

| product | barrier (kJ/mol) | reaction energy (kJ/mol) |
|---|---|---|
| C=CSC(C)B(F)CC | 79 ± 3 | -92 ± 3 |
| C=CSC(F)CBCC | 143 ± 3 | 127 ± 3 |
| CCB1C=CSC1C.F | 187 ± 3 | 14 ± 3 |
| C=C(F)SC(C)BCC | 192 ± 3 | 132 ± 3 |
| C=CB(CC)CC(F)S | 291 ± 9 | 78 ± 3 |

---

Start: FC1=NC(=S)SC1

| product | barrier (kJ/mol) | reaction energy (kJ/mol) |
|---|---|---|
| FC(C=S)N=C=S | 240 ± 2 | 77 ± 2 |
| F/C(=C/S)N=C=S | 245 ± 2 | 58 ± 2 |
| F/C(C[S-])=N\C#[S+] | 257 ± 9 | 255 ± 9 |
| Fc1csc(S)n1 | 342 ± 2 | -11 ± 2 |
| N#CCF.S=C=S | 361 ± 2 | 37 ± 2 |